Calculated relative energies of isomers, kcal/mol (electronic energies, gas phase; best shapes found)

| isomer | energy |
|---|---|
| O=C(O)/C=C\S | 0.0 |
| O=C(O)C1CS1 | 3.2 ± 0.4 |
| O=C(O)CC=S | 5.2 ± 0.4 |
| OC(O)=CC=S | 7.5 ± 0.4 |
| OC(O)=C=CS | 46.7 ± 0.4 |

---

| isomer | energy |
|---|---|
| CN[C@H](O)[C@@]1(C)C=NO1 | 0.0 |
| CC(/C=N\O)/C=[N+](/C)[O-] | 21.1 ± 0.6 |
| CN(O)CC1(C)C=NO1 | 35.3 ± 0.6 |
| C/C(=C\N=O)CN(C)O | 37.6 ± 2.1 |
| [C-]#[N+]OC(C)CN(C)O | 55.9 ± 0.6 |

---

| isomer | energy |
|---|---|
| Cc1[nH+]coc1[NH-] | 0.0 |
| CC(=N)[C]NC=O | 18.3 ± 0.6 |
| CC1=C2NC(N1)O2 | 75.9 ± 0.6 |

---

| isomer | energy |
|---|---|
| C=C1CC(=O)C(C)C1 | 0.0 |
| C=C1C=C(O)C(C)C1 | 5.9 ± 0.3 |
| C=C1CC(C)=C(O)C1 | 9.6 ± 0.3 |
| C=CC(=O)CC(=C)C | 17.2 ± 0.3 |
| C=C(/C=C/C)CC=O | 18.3 ± 0.3 |
| C[C@]12CC(=O)[C@@]1(C)C2 | 21.5 ± 0.3 |
| C=C(C)CC(C)=C=O | 22.0 ± 0.3 |
| C=CCC(=C)CC=O | 24.6 ± 0.3 |

---

| isomer | energy |
|---|---|
| C=C(CBr)OC(=O)CCC | 0.0 |
| CCCC1OC/C(=C/Br)O1 | 17.1 ± 0.7 |
| C=C(CBr)O/C(O)=C\CC | 24.1 ± 0.7 |

---

| isomer | energy |
|---|---|
| CS[SiH2]CC1=CN=C(F)C1C | 0.0 |
| CS[SiH2]CC1=C(C)C(F)N=C1 | 2.4 ± 0.8 |
| C=C1C(C[SiH2]SC)=CNC1F | 5.1 ± 0.8 |
| CS[SiH2]CC1=CN=CC1(C)F | 8.9 ± 0.8 |
| CS[Si@H]1C[C@]12C=N[C@@H](F)[C@H]2C | 15.0 ± 0.8 |